Computed reactions, easiest found (electronic energies, gas phase; products apart; closed-shell steps only; ±0.7 kcal/mol)

Reactant: CNN(S)CSC(C)=C=N
Product: CC(=C=N)S/C=N/S.CN
Barrier: 65 kcal/mol
Reaction energy: -8 kcal/mol

Reactant: CNN(S)CSC(C)=C=N
Product: CNN(S)CSC1(C)C=N1
Barrier: 66 kcal/mol
Reaction energy: 17 kcal/mol